Partners for N=C=NCC(F)F: lowest computed barriers found (electronic energies, gas phase; relative to separate molecules; from a machine-learned potential)

barrier and reaction energy in kcal/mol
hydrogen bromide → N/C(Br)=N/CC(F)F   7.2 ± 0.6   -21.0 ± 0.6
hydroxylamine → [NH-]/C(=N\CC(F)F)[NH2+]O   8.5 ± 0.6   -1.5 ± 0.6
acetic acid → CC(=O)OC(=N)NCC(F)F   12.9 ± 0.8   -18.1 ± 0.8
hydrogen chloride → N/C(Cl)=N/CC(F)F   14.0 ± 0.6   -19.5 ± 0.6
N,N-dimethylvinylamine → CC(N=C=NCC(F)F)N(C)C   17.6 ± 0.8   -17.6 ± 0.8
hydrazoic acid → [N-]=[N+]=N/C(N)=N\CC(F)F   21.2 ± 0.7   -21.9 ± 0.7
vinyl alcohol → N=C(CC=O)NCC(F)F   24.3 ± 0.7   -32.1 ± 0.7
methyl vinyl ether → COC(C)N(C#N)CC(F)F   26.3 ± 0.8   -24.9 ± 0.8
hydrogen cyanide → N#CN(C=N)CC(F)F   29.3 ± 0.6   -16.3 ± 0.6
formic acid → N#CN(CC(F)F)C(O)O   30.6 ± 0.7   -2.8 ± 0.7
imidazole → FC(F)C/N=C1\N[C@H]2N=C[C@@H]1N2   32.5 ± 0.8   4.0 ± 0.8
methanol → CO/C(N)=N\CC(F)F   33.3 ± 0.6   -23.1 ± 0.6
formonitrile oxide → [NH-]/C(C=[N+]=O)=N/CC(F)F   34.4 ± 2.2   19.7 ± 2.1